Calculated reaction path (gas phase, electronic energies; from a machine-learned potential, ±0.7 kcal/mol)

CSCC(=N)OCC(F)F → C=C(N)OCC(F)F.C=S

Reactant (Å):
C 0.444 0.745 1.807
O 0.820 0.694 0.450
C -0.091 0.261 -0.472
N -1.341 0.110 -0.344
C 0.609 -0.087 -1.746
C -0.024 2.117 2.232
F 0.917 3.044 1.947
F -1.153 2.470 1.564
S 1.299 -1.759 -1.663
C -0.230 -2.702 -1.803
H 1.337 0.505 2.382
H -0.331 0.012 2.039
H -1.691 0.405 0.562
H -0.086 -0.018 -2.577
H 1.450 0.582 -1.906
H -0.235 2.155 3.300
H 0.031 -3.746 -1.652
H -0.943 -2.389 -1.043
H -0.669 -2.578 -2.791

Transition state (Å), 44.9 kcal/mol above it:
C 0.602 0.607 1.588
O 0.894 0.986 0.256
C 0.171 0.465 -0.763
N -1.072 0.007 -0.641
C 0.852 0.194 -1.959
C -0.221 1.655 2.296
F 0.382 2.859 2.222
F -1.441 1.778 1.701
S 1.130 -1.886 -1.738
C -0.386 -2.514 -1.414
H 1.556 0.517 2.101
H 0.087 -0.354 1.632
H -1.523 0.133 0.253
H 0.269 0.254 -2.864
H 1.871 0.546 -2.025
H -0.383 1.409 3.346
H -0.544 -2.985 -0.453
H -1.107 -1.027 -1.019
H -1.024 -2.825 -2.233

Product (Å), at +32.3 kcal/mol:
C 0.678 0.523 1.289
O 0.699 1.294 0.101
C 0.149 0.718 -1.010
N -1.127 0.201 -0.809
C 0.848 0.663 -2.146
C -0.150 1.203 2.348
F 0.327 2.440 2.612
F -1.438 1.357 1.927
S 1.243 -2.448 -1.099
C -0.271 -2.832 -0.707
H 1.700 0.438 1.659
H 0.280 -0.474 1.111
H -1.714 0.800 -0.249
H 0.390 0.316 -3.058
H 1.874 0.990 -2.156
H -0.170 0.634 3.279
H -0.661 -2.695 0.296
H -1.575 -0.075 -1.667
H -0.965 -3.237 -1.436

Changing bonds at start, saddle and product (Å; atoms numbered as listed): C5–S9 1.81, 2.11, 3.31; C10–H18 1.09, 1.70, 3.20; N4–H18 2.63, 1.10, 1.01